Calculated reactions, lowest barriers found (gas phase, no zero-point energy; products apart, ions in contact; closed-shell steps only; from a machine-learned potential)

Start: CC(O)C#CCl
  CC=C=C(O)Cl   Ea = 63.7 ± 0.4 kcal/mol, ΔE -6.5 ± 0.4 kcal/mol
  C=CC#CCl.O   Ea = 70.3 ± 0.4 kcal/mol, ΔE 11.1 ± 0.4 kcal/mol
  CC1O/C1=C/Cl   Ea = 81.5 ± 0.5 kcal/mol, ΔE -1.2 ± 0.4 kcal/mol
  CC(=O)C#CCl.[H][H]   Ea = 93.4 ± 0.5 kcal/mol, ΔE 22.0 ± 0.4 kcal/mol
  CC1OC=C1Cl   Ea = 101.0 ± 0.4 kcal/mol, ΔE -6.2 ± 0.4 kcal/mol

---

Start: COC1COC(OC#N)=N1
  CO/C(C)=N/C(=O)OC#N   Ea = 58.5 ± 0.7 kcal/mol, ΔE -23.5 ± 0.7 kcal/mol
  C=O.N#COC1N=CCO1   Ea = 59.1 ± 0.7 kcal/mol, ΔE 14.9 ± 0.7 kcal/mol
  COC1(OC#N)N=CCO1   Ea = 67.4 ± 0.7 kcal/mol, ΔE -5.2 ± 0.7 kcal/mol

---

Start: CC(=S)[N+](=O)[O-]
  CC(=S)ON=O   Ea = 37.2 ± 0.4 kcal/mol, ΔE -9.0 ± 0.4 kcal/mol
  C=C=S.O=NO   Ea = 45.2 ± 0.4 kcal/mol, ΔE 15.7 ± 0.4 kcal/mol

---

Start: C=C(O)C(=C)C(C)OC
  COC(C)C1=C(O)CC1   Ea = 42.6 ± 0.4 kcal/mol, ΔE 5.0 ± 0.4 kcal/mol
  C=C(O)/C(C)=C/C.C=O   Ea = 46.6 ± 0.4 kcal/mol, ΔE 8.8 ± 0.4 kcal/mol
  C=C(O)/C(C)=C\C.C=O   Ea = 49.4 ± 0.4 kcal/mol, ΔE 11.6 ± 0.4 kcal/mol
  C=C(C(C)=O)C(C)OC   Ea = 58.2 ± 0.4 kcal/mol, ΔE -11.9 ± 0.4 kcal/mol
  CO[C@@H](C)[C@@]1(C)CC1=O   Ea = 58.5 ± 0.4 kcal/mol, ΔE 13.2 ± 0.4 kcal/mol
  C=C1[C@@H](C)OC[C@]1(C)O   Ea = 61.9 ± 2.0 kcal/mol, ΔE -16.6 ± 0.4 kcal/mol
  C=CC(=C)C(=C)O.CO   Ea = 70.3 ± 0.4 kcal/mol, ΔE 18.5 ± 0.4 kcal/mol
  C=C=C(C)O.C=COC   Ea = 71.4 ± 0.4 kcal/mol, ΔE 38.3 ± 0.4 kcal/mol
  C=C(O)[C@@]1(C)C[C@H]1OC   Ea = 75.6 ± 2.0 kcal/mol, ΔE 6.8 ± 0.4 kcal/mol

---

Start: O=S([O-])CCCO
  C=CCO.[O-]SO   Ea = 43.6 ± 0.5 kcal/mol, ΔE 34.8 ± 0.5 kcal/mol
  [O-]/S(O)=C/CCO   Ea = 49.1 ± 0.5 kcal/mol, ΔE 36.8 ± 0.5 kcal/mol
  O=S=O.[CH2-]CCO   Ea = 49.9 ± 2.1 kcal/mol, ΔE 46.2 ± 2.1 kcal/mol
  O=S1CCCO1.[OH-]   Ea = 51.7 ± 0.5 kcal/mol, ΔE 39.6 ± 0.5 kcal/mol
  [O-]/S(O)=C\CCO   Ea = 52.4 ± 0.5 kcal/mol, ΔE 35.0 ± 0.5 kcal/mol
  C=CCS(=O)[O-].O   Ea = 70.7 ± 0.5 kcal/mol, ΔE 8.0 ± 0.5 kcal/mol

---

Start: CC(=S)c1ccc(F)cc1
  CC1=C2C=CC(F)=CC2S1   Ea = 42.9 ± 0.7 kcal/mol, ΔE 36.2 ± 0.8 kcal/mol
  C=C(S)c1ccc(F)cc1   Ea = 57.0 ± 0.7 kcal/mol, ΔE 5.4 ± 0.7 kcal/mol